Ring closure (ring of 6), calculated (gas phase, no zero-point energy; closed-shell steps only)

(barrier, reaction energy; kJ/mol)
- CP(C)CC(=O)N=[N+]=[N-] → CP1(C)=NN=NC(=O)C1: 148 ± 3, 63 ± 3
- CC#CC#C/C=C/C → CC1=C=C=C=CC1C: 328 ± 1, 290 ± 2
- C=C=C=C/C(N)=N\C → CN1CC#CC=C1N: 326 ± 3, 128 ± 2
- C=C/N=C(/Cl)C=O → ClC1=COCC=N1: 103 ± 2, -12 ± 2
- BC(C#CC=O)CN → NCC1[BH2-][O+]=CC#C1: 84 ± 2, 51 ± 2
- C=C(/C=N\C=O)CC → CCC1=CN=COC1: 110 ± 2, -16 ± 2
- C#C/N=C(C)\C(C)=C/C → CC1=C(C)C(C)C=C=N1: 152 ± 3, 14 ± 3
- CS(=O)CC(=O)N=[N+]=[N-] → CS1(=O)=NN=NC(=O)C1: 203 ± 3, 160 ± 3
- C=NC(=C=C=S)C#CC → C=NC1=C=C(C)SC#C1: 143 ± 3, 127 ± 3
- C#C/N=N\C(=C)CC → CCC1=NN=C=CC1: 140 ± 2, -60 ± 2